Isomers by computed energy, kJ/mol (gas phase, no zero-point energy; best shapes found; ±2 kJ/mol)

C/C(O)=C(\S)C#N  0
CC(O)C(=S)C#N  38
CC(=O)C(S)=C=N  66

O=C1OCOC(CS)=C1F  0
O=C1OCO[C@@]2(CS2)[C@H]1F  16
O=C=C(F)C(CS)OC=O  81
OC1=C(F)C2(CS2)OCO1  87

CC1C(=N)NP1C  0
CPC(C)N=C=N  69
CPC(C)C#[N+][NH-]  254
CPC(C)C1=NN1  254

CN1CCC(=O)NC1  0
NCN1CCC(=O)C1  52
CN(CN)CC=C=O  150